Lowest calculated barriers found (gas phase, no zero-point energy; relative to separate molecules; machine-learned potential, ±0.04 eV)

# C=CC1CO1.Nc1ccccc1
* N[C@]12C=C[C@H](C=C1)[C@@H]([C@@H]1CO1)C2, Ea = 1.54 eV, reaction energy 0.22 eV  ([4+2] cycloaddition)
* N[C@]12C=C[C@H](C=C1)C[C@@H]2[C@H]1CO1, Ea = 1.57 eV, reaction energy 0.19 eV  ([4+2] cycloaddition)